Lowest calculated barriers found (gas phase, no zero-point energy; products apart, ions in contact; ±0.6 kcal/mol)

From C#CC(Br)(CC)NC=O
- C#C/C(CC)=[NH+]\C=O.[Br-]: Ea = 28 kcal/mol, ΔE = 19 kcal/mol
- C#CC(Br)(CC)/N=C/O: Ea = 45 kcal/mol, ΔE = 9 kcal/mol
- CCC(Br)=C=COC=N: Ea = 46 kcal/mol, ΔE = 14 kcal/mol
- C=C.C=C=C(Br)NC=O: Ea = 62 kcal/mol, ΔE = 29 kcal/mol
- C=C=C(Br)CC.N=C=O: Ea = 62 kcal/mol, ΔE = 3 kcal/mol
- O=CNC1=C(Br)CCC1: Ea = 69 kcal/mol, ΔE = -38 kcal/mol
- C=C1N(C=O)C1(Br)CC: Ea = 84 kcal/mol, ΔE = 10 kcal/mol
- CCC1(Br)C=COC=N1: Ea = 94 kcal/mol, ΔE = -20 kcal/mol


From CC([O-])CC#N
- CC(O)[CH-]C#N: Ea = 28 kcal/mol, ΔE = 3 kcal/mol
- CC1CO1.[C-]#N: Ea = 37 kcal/mol, ΔE = 22 kcal/mol
- [CH2-]C(O)CC#N: Ea = 41 kcal/mol, ΔE = 28 kcal/mol
- C=CC.N#C[O-]: Ea = 43 kcal/mol, ΔE = -18 kcal/mol
- C.N#C/C=C/[O-]: Ea = 48 kcal/mol, ΔE = -15 kcal/mol
- C[C-](O)CC#N: Ea = 58 kcal/mol, ΔE = 34 kcal/mol
- CCC=O.[C-]#N: Ea = 58 kcal/mol, ΔE = -4 kcal/mol